Hydrogen transfer between molecules: 5 computed examples (electronic energies, gas phase; relative to separate molecules; closed-shell steps only; machine-learned potential)

(barrier; kcal/mol)
- N/C=N/CPN.NC#CC=S → N/C=N/C[P-]N.NC#CC=[SH+]: 33.5 ± 2.1
- CC(S)C#CS.NC(=S)/N=C/P → CC(S)C#C[S-].NC(=S)/[NH+]=C/P: -2.3 ± 0.8
- N=C1CC=CO1.OC(S)C#CS → OC(S)C#C[S-].[NH2+]=C1CC=CO1: 0.6 ± 0.8
- CPN(O)C=O.N=C/C=C(/S)Cl → C[P-]N(O)C=O.[NH2+]=C/C=C(/S)Cl: 29.7 ± 0.8
- C=CNC(O)O.CC([SiH3])NN → C/C=[NH+]/C(O)O.CC([SiH3])[N-]N: 46.4 ± 2.1